Easiest reactions found, calculated (gas phase, no zero-point energy; closed-shell steps only; machine-learned potential, ±0.02 eV)

reactant: C=C1SC(S)=C1Cl
product: CC1=C(Cl)C(=S)S1
reaction energy: -0.36 eV
barrier: 2.70 eV